Calculated reactions, lowest barriers found (electronic energies, gas phase; products apart; closed-shell steps only)

**CC(=O)OCC(=O)N(C)Cc1ccc(Cl)cc1**
  C=C1C=CC(Cl)=CC1O/C(COC(C)=O)=N/C   activation energy 74 ± 1 kcal/mol, reaction energy 50 ± 1 kcal/mol  ([3,3] sigmatropic shift)

**CN(CCCl)C(=O)C[Si](C)(C)C**
  C/N=C(/O)C[Si](C)(C)C.C=CCl   activation energy 63 ± 1 kcal/mol, reaction energy 34 ± 1 kcal/mol
  C=CN(C)C(=O)C[Si](C)(C)C.Cl   activation energy 64 ± 1 kcal/mol, reaction energy 16 ± 1 kcal/mol  (loss of hydrogen chloride)
  C/N=C(\O)C[Si](C)(C)C.C=CCl   activation energy 74 ± 1 kcal/mol, reaction energy 36 ± 1 kcal/mol

**C=CCC(=O)N(C)CC1CO1**
  C=CCC(=O)N(C)CC(C)=O   activation energy 61 ± 2 kcal/mol, reaction energy -29 ± 1 kcal/mol
  C=CCC(=O)N(C)CCC=O   activation energy 62 ± 2 kcal/mol, reaction energy -22 ± 1 kcal/mol
  C=CCC(=O)N(C)/C=C\CO   activation energy 64 ± 1 kcal/mol, reaction energy -10 ± 1 kcal/mol

**CN(CO)C(=O)CCCl**
  C/N=C(/O)CCCl.C=O   activation energy 30 ± 1 kcal/mol, reaction energy 32 ± 1 kcal/mol  (loss of formaldehyde)
  C/N=C(\O)CCCl.C=O   activation energy 53 ± 1 kcal/mol, reaction energy 33 ± 1 kcal/mol  (loss of formaldehyde)
  C=O.CNC(=O)CCCl   activation energy 54 ± 1 kcal/mol, reaction energy 18 ± 1 kcal/mol  (loss of formaldehyde)
  CN(CO)/C(O)=C/CCl   activation energy 64 ± 1 kcal/mol, reaction energy 22 ± 1 kcal/mol  ([1,3] hydrogen shift)
  C/N=C(\CCCl)OCO   activation energy 66 ± 1 kcal/mol, reaction energy 19 ± 1 kcal/mol  ([1,3] shift of a group)
  C=O.CCCl.CN=C=O   activation energy 96 ± 1 kcal/mol, reaction energy 36 ± 1 kcal/mol